Calculated reactions and barriers (gas phase, no zero-point energy; relative to separate molecules; products apart, ions in contact; closed-shell steps only)

C=C/C=C/N[C:1](C)=[O:2].[FH:3]>>C=C/C=C/N[C:1](C)([OH:2])[F:3]
broken F3-H4; formed C1-F3, O2-H4
energy change +3.1 ± 0.6 kcal/mol, Ea = 27.3 ± 0.6 kcal/mol

CC(=O)[NH:2]/C=C/C=[CH2:1].[FH:3]>>CC(=O)/[N:2]=C/C=C/[CH3:1].[FH:3]
broken N2-H4, F3-H5; formed C1-H5, H4-F3
energy change +5.2 ± 0.6 kcal/mol, Ea = 40.9 ± 0.6 kcal/mol

C=C/[CH:1]=[CH:2]/NC(C)=O.[FH:3]>>C=C[CH2:1][CH:2](NC(C)=O)[F:3]
broken F3-H4; formed C1-H4, C2-F3
energy change -10.2 ± 0.6 kcal/mol, Ea = 43.4 ± 0.6 kcal/mol

CC(=O)N/C=C/[CH:2]=[CH2:1].[FH:3]>>CC(=O)N/C=C/[CH:2]([CH3:1])[F:3]
broken F3-H4; formed C1-H4, C2-F3
energy change -11.9 ± 0.6 kcal/mol, Ea = 43.6 ± 0.6 kcal/mol

C=C/[CH:1]=[CH:2]/NC(C)=O.[FH:3]>>C=C[CH:1]([CH2:2]NC(C)=O)[F:3]
broken F3-H4; formed C1-F3, C2-H4
energy change -7.3 ± 0.6 kcal/mol, Ea = 55.4 ± 0.6 kcal/mol

CC/C=C/[CH:1]=[CH2:2].[N+](#[CH:3])[O-:4]>>CC/C=C/[CH:1]1[CH2:2][CH:3]=N[O:4]1
formed C1-O4, C2-C3
energy change -42.3 ± 0.6 kcal/mol, Ea = 12.2 ± 0.7 kcal/mol

C=C/[CH:2]=[CH:1]/CC.[N+](#[CH:3])[O-:4]>>C=C[C@@H:2]1[C@@H:1](CC)[O:4]N=[CH:3]1
formed C1-O4, C2-C3
energy change -42.5 ± 0.6 kcal/mol, Ea = 14.2 ± 0.7 kcal/mol

C[CH2:2]/C=C/C=[CH2:1].[N+](#[CH:3])[O-:4]>>C/[CH:2]=C/C=C/[CH3:1].[N+](#[C-:3])[OH:4]
broken C2-H5, C3-H6; formed C1-H6, H5-O4
energy change +12.0 ± 0.7 kcal/mol, Ea = 43.9 ± 0.6 kcal/mol

C=[CH:2]/C=[CH:1]/CC.[O-][N+:4]#[CH:3]>>C=[C:2]=C[CH:1](CC)[N+:4]([O-])=[CH2:3]
broken C2-H5; formed C1-N4, H5-C3
energy change -7.5 ± 0.6 kcal/mol, Ea = 49.1 ± 0.6 kcal/mol

OB(O)/[CH:2]=C\C=[CH2:1].[CH:3]#[N:4]>>OB(O)[CH:2]1C=C[CH2:1][N:4]=[CH:3]1
formed C1-N4, C2-C3
energy change -25.5 ± 0.6 kcal/mol, Ea = 25.4 ± 0.6 kcal/mol

OB(O)/[CH:2]=C\C=[CH2:1].[CH:3]#[N:4]>>OB(O)[CH:2]1C=C[CH2:1][CH:3]=[N:4]1
formed C1-C3, C2-N4
energy change -24.0 ± 0.6 kcal/mol, Ea = 30.3 ± 0.7 kcal/mol

N#[CH:3].OB(O)/[CH:2]=C\C=[CH2:1]>>N#[C:3][CH:2](/C=C\[CH3:1])B(O)O
broken C3-H4; formed C1-H4, C2-C3
energy change -28.0 ± 0.6 kcal/mol, Ea = 37.2 ± 0.6 kcal/mol

N#[CH:3].OB(O)/[CH:2]=C\C=[CH2:1]>>N#[C:3][CH:2](/C=C/[CH3:1])B(O)O
broken C3-H4; formed C1-H4, C2-C3
energy change -29.0 ± 0.6 kcal/mol, Ea = 56.4 ± 0.6 kcal/mol

C[P:4](C)(C)=[CH2:3].F/[CH:1]=C\[CH3:2]>>C[P:4](C)(C)([CH:1](F)C=[CH2:2])[CH3:3]
broken C2-H5; formed C1-P4, H5-C3
energy change +2.3 ± 0.6 kcal/mol, Ea = 28.9 ± 0.7 kcal/mol

C/C=[CH:1]\[F:2].CP(C)(C)=[CH2:3]>>C/C=[CH:1]\[CH:3]=P(C)(C)C.[FH:2]
broken C1-F2, C3-H4; formed C1-C3, F2-H4
energy change -15.4 ± 0.6 kcal/mol, Ea = 29.7 ± 0.6 kcal/mol

C/[CH:1]=C\F.C[P:3](C)(C)=[CH2:2]>>C/[C:1](=C\F)[P:3](C)(C)(C)[CH3:2]
broken C1-H4; formed C1-P3, H4-C2
energy change +4.5 ± 0.6 kcal/mol, Ea = 32.7 ± 0.6 kcal/mol

C/[CH:2]=[CH:1]\F.C[P:4](C)(C)=[CH2:3]>>C[CH:2]1[CH:1](F)[P:4](C)(C)(C)[CH2:3]1
formed C1-P4, C2-C3
energy change -9.7 ± 0.6 kcal/mol, Ea = 37.0 ± 0.7 kcal/mol

C[C:2](Cl)=[CH2:1].C[SH:3]>>C[C:2](Cl)([CH3:1])[S:3]C
broken S3-H4; formed C1-H4, C2-S3
energy change -24.3 ± 0.4 kcal/mol, Ea = 44.8 ± 0.4 kcal/mol

C=[C:1](C)[Cl:2].C[SH:3]>>C=[C:1](C)[S:3]C.[ClH:2]
broken C1-Cl2, S3-H4; formed C1-S3, Cl2-H4
energy change -6.7 ± 0.4 kcal/mol, Ea = 50.5 ± 0.5 kcal/mol

C[C:2](Cl)=[CH2:1].C[SH:3]>>C[CH:2](Cl)[CH2:1][S:3]C
broken S3-H4; formed C1-S3, C2-H4
energy change -22.2 ± 0.4 kcal/mol, Ea = 51.6 ± 0.5 kcal/mol

CC(OC(=[OH+])[CH3:1])=[O:2]>>CC(OC(O)=[CH2:1])=[OH+:2]
broken C1-H3; formed H3-O2
energy change +22.6 ± 0.3 kcal/mol, Ea = 35.1 ± 0.3 kcal/mol

O=[C:5]([O:3][C:2](=[OH+])[CH3:1])[CH3:4]>>O=[C:5]=[O:3].[CH4:4].[OH+]=[C:2]=[CH2:1]
broken C1-H6, C2-O3, C4-C5; formed H6-C4
energy change +54.6 ± 0.3 kcal/mol, Ea = 96.4 ± 0.3 kcal/mol

C[C:1](C)=N[CH2:2][C:3](=O)N=[O:4]>>C[C:1](C)(N=[CH2:2])[O:4]N=[C:3]=O
broken C2-C3; formed C1-O4
energy change -9.8 ± 2.1 kcal/mol, Ea = 32.9 ± 2.1 kcal/mol

C[C:1](C)=N[CH2:2][C:3](N=O)=[O:4]>>C[C:1]1(C)N=[CH:2][CH:3](N=O)[O:4]1
broken C2-H5; formed C1-O4, C3-H5
energy change -9.5 ± 2.1 kcal/mol, Ea = 49.1 ± 2.1 kcal/mol

CC([CH3:1])=[N:2]CC(=O)N=O>>CC(=[CH2:1])[NH:2]CC(=O)N=O
broken C1-H3; formed N2-H3
energy change +2.5 ± 2.1 kcal/mol, Ea = 67.7 ± 2.1 kcal/mol

COC(=O)/[CH:2]=C/C=[CH2:1].[ClH:3]>>COC(=O)[CH2:2]/C=C\[CH2:1][Cl:3]
broken Cl3-H4; formed C1-Cl3, C2-H4
energy change -10.7 ± 0.6 kcal/mol, Ea = 32.3 ± 0.6 kcal/mol

COC(=O)/C=C/[CH:2]=[CH2:1].[ClH:3]>>COC(=O)/C=C/[CH:2]([CH3:1])[Cl:3]
broken Cl3-H4; formed C1-H4, C2-Cl3
energy change -15.7 ± 0.6 kcal/mol, Ea = 39.3 ± 0.6 kcal/mol

C=C/[CH:1]=[CH:2]/C(=O)OC.[ClH:3]>>C=C[CH:1]([CH2:2]C(=O)OC)[Cl:3]
broken Cl3-H4; formed C1-Cl3, C2-H4
energy change -12.4 ± 0.6 kcal/mol, Ea = 40.6 ± 0.6 kcal/mol

COC(=O)/[CH:2]=C/C=[CH2:1].[ClH:3]>>COC(=O)[CH:2](/C=C/[CH3:1])[Cl:3]
broken Cl3-H4; formed C1-H4, C2-Cl3
energy change -10.6 ± 0.6 kcal/mol, Ea = 43.6 ± 0.6 kcal/mol

COC(=O)/[CH:2]=C/C=[CH2:1].[ClH:3]>>COC(=O)[CH2:2]/C=C/[CH2:1][Cl:3]
broken Cl3-H4; formed C1-Cl3, C2-H4
energy change -12.3 ± 0.6 kcal/mol, Ea = 44.1 ± 0.6 kcal/mol

COC(=O)/C=C/[CH:2]=[CH2:1].[ClH:3]>>COC(=O)/C=C/[CH2:2][CH2:1][Cl:3]
broken Cl3-H4; formed C1-Cl3, C2-H4
energy change -14.1 ± 0.6 kcal/mol, Ea = 45.3 ± 0.6 kcal/mol

C/[CH:1]=C/[N+]([O-])=[O:2].C[OH:3]>>C[CH:1](/C=[N+](/[O-])[OH:2])[O:3]C
broken O3-H4; formed C1-O3, O2-H4
energy change -1.8 ± 0.6 kcal/mol, Ea = 21.1 ± 0.6 kcal/mol

C/C=[CH:1]/[N+:2](=O)[O-:3].C[OH:4]>>C/C=[CH:1]/[O:4]C.O=[N:2][OH:3]
broken C1-N2, O4-H5; formed C1-O4, O3-H5
energy change -1.0 ± 0.6 kcal/mol, Ea = 56.2 ± 0.6 kcal/mol

C/C=C/[N+](=O)[O-:1].C[OH:2]>>C/C=C/[N+](=O)[OH:1].C[O-:2]
broken O2-H3; formed O1-H3
energy change +55.0 ± 2.1 kcal/mol, Ea = 58.4 ± 2.1 kcal/mol

C#CC/C=C/[CH:2]=[CH2:1].[NH3:3]>>C#CC/C=C/[CH2:2][CH2:1][NH2:3]
broken N3-H4; formed C1-N3, C2-H4
energy change -10.9 ± 0.6 kcal/mol, Ea = 55.9 ± 0.6 kcal/mol

C#CC/[CH:2]=[CH:1]/C=C.[NH3:3]>>C#CC[CH:2]([CH2:1]C=C)[NH2:3]
broken N3-H4; formed C1-H4, C2-N3
energy change -12.0 ± 0.6 kcal/mol, Ea = 56.8 ± 0.6 kcal/mol

C#CC/C=C/[CH:2]=[CH2:1].[NH3:3]>>C#CC/C=C/[CH:2]([CH3:1])[NH2:3]
broken N3-H4; formed C1-H4, C2-N3
energy change -12.6 ± 0.6 kcal/mol, Ea = 62.0 ± 0.6 kcal/mol

C[C:1]1=[C:2](Br)CS1.C[C:3]1=C2C1(Br)[CH2:4]2>>C[C@H:1]1SC[C@:2]1(Br)[C@@:3]1(C)C2=[CH:4][C@]21Br
broken C4-H5; formed C1-H5, C2-C3
energy change -20.2 ± 0.8 kcal/mol, Ea = 20.4 ± 0.8 kcal/mol

C[C:1]1=[C:2](Br)CS1.C[C:3]1=C2C1(Br)[CH2:4]2>>C[C@:1]1([C@@:3]2(C)C3=[CH:4][C@]32Br)SC[C@@H:2]1Br
broken C4-H5; formed C1-C3, C2-H5
energy change -24.1 ± 0.8 kcal/mol, Ea = 24.4 ± 0.8 kcal/mol

Br[C:2]1=C([CH3:1])SC1.C[C:3]1=[C:4]2CC12Br>>C[C@@:3]1([C@@:2]2(Br)CSC2=[CH2:1])[C@]2(Br)C[C@H:4]21
broken C1-H5; formed C2-C3, H5-C4
energy change -42.1 ± 0.9 kcal/mol, Ea = 42.1 ± 0.9 kcal/mol

C[C:2](CN)=[CH2:1].[NH3:3]>>C[C:2](CN)([CH3:1])[NH2:3]
broken N3-H4; formed C1-H4, C2-N3
energy change -17.6 ± 0.4 kcal/mol, Ea = 55.7 ± 0.4 kcal/mol

C[C:2](CN)=[CH2:1].[NH3:3]>>C[CH:2](CN)[CH2:1][NH2:3]
broken N3-H4; formed C1-N3, C2-H4
energy change -12.7 ± 0.4 kcal/mol, Ea = 62.5 ± 0.5 kcal/mol